Calculated reactions (electronic energies, gas phase; relative to separate molecules; closed-shell steps only)

reaction, barrier (kcal/mol)
CCO/C(C)=C\C/C=C/N>>CCO[C@H](C)[C@@H]1C[C@@H]1C=N  65.5 ± 0.7
O=C1CC=C(Cl)C1>>C=C(Cl)/C=C\C=O  70.3 ± 0.5
O=C1CC=C(Cl)C1>>C=C/C(Cl)=C\C=O  73.4 ± 2.1
O=C1CC=C(Cl)C1>>OC1=CC(Cl)=CC1  74.6 ± 0.5
O=C1CC=C(Cl)C1>>OC1=CC=C(Cl)C1  74.9 ± 0.5
CC(=C=C(O)CCl)C(C)S>>C/C(=C/C(=O)CCl)C(C)S  51.0 ± 0.7
CC(=C=C(O)CCl)C(C)S>>CC1=C[C@](O)(CCl)S[C@H]1C  69.3 ± 0.7
CC(=C=C(O)CCl)C(C)S>>C=C(C#CCCl)C(C)S.O  72.5 ± 0.7
CC(=C=C(O)CCl)C(C)S>>C.CC(S)C#CC(=O)CCl  85.1 ± 0.7
C=C/C(=C(\C)S)C(O)S>>C=C/C(=C\O)C(C)=S.S  26.4 ± 0.6
C=C/C(=C(\C)S)C(O)S>>C=C/C(=C/S)C(C)=S.O  29.7 ± 0.6
C=C/C(=C(\C)S)C(O)S>>C=C/C(C=O)=C(\C)S.S  37.9 ± 0.6
C=C/C(=C(\C)S)C(O)S>>C=C/C(C=S)=C(\C)S.O  38.4 ± 0.6
C=C/C(=C(\C)S)C(O)S>>C=C(S)/C(=C\C)C(O)S  38.7 ± 0.6
C=C/C(=C(\C)S)C(O)S>>C/C=C(\C(C)=S)C(O)S  43.0 ± 0.6
C=C/C(=C(\C)S)C(O)S>>CC=C=C(C)S.O=CS  51.0 ± 0.6
CNC(C)(C)C1PCOC1=O>>C[NH2+]C(C)(C)C1=C([O-])OCP1  45.4 ± 0.8
CNC(C)(C)C1PCOC1=O>>C=PC(C(=O)O)C(C)(C)NC  73.1 ± 0.8
CNC(C)(C)C1PCOC1=O>>CNC(C)(C)C1=C(O)OCP1  74.1 ± 0.8
CNC(C)(C)C1PCOC1=O>>CNC(C)(C)C(=C=O)PCO  77.2 ± 0.8
CNC(C)(C)C1PCOC1=O>>CNC(C)(C)/C=P/COC=O  88.4 ± 2.1
C=C(CN=C=O)C1(N)CS1>>C=C(CN=C=O)C(=N)CS  23.8 ± 0.7
C=C(CN=C=O)C1(N)CS1>>NC1=C(CN=C=O)CSC1  30.7 ± 0.7
C=C(CN=C=O)C1(N)CS1>>CC1(CN=C=O)SCC1=N  51.2 ± 0.7
C=C(CN=C=O)C1(N)CS1>>C=C1CNC(=O)NC12CS2  62.8 ± 0.7
C#CCC(=N)O.N=C=C(N)O>>N=C(O)C/C=C/C(=N)C(N)=O  20.5 ± 0.8
C#CCC(=N)O.N=C=C(N)O>>N=C(O)C/C=C/C(=N)C(=N)O  23.3 ± 0.8
C#CCC(=N)O.N=C=C(N)O>>C#CCC(O)NC(=N)C(N)=O  38.7 ± 0.8
CC(C)=C(N)N(C)CF>>CC(C)C(=N)N(C)CF  56.6 ± 0.6